Isomers by computed energy, kcal/mol (gas phase, electronic energies; best shapes found; from a machine-learned potential, ±0.6 kcal/mol)

| isomer | energy |
|---|---|
| CC1(O)NCC(=O)O1 | 0 |
| CC(=O)OC(=O)CN | 3 |
| CC(=O)O/C(O)=C\N | 18 |
| C=C(O)OC(=O)CN | 23 |

| isomer | energy |
|---|---|
| C[C@H]1O[C@](C)(F)[C@]1(F)[C@H](C)N | 0 |
| CCO[C@](C)(F)[C@H](F)C(C)=N | 1 |
| CCOC(C)(F)/C(F)=C(/C)N | 4 |
| CCOC(C)(F)/C(N)=C(/C)F | 6 |

| isomer | energy |
|---|---|
| CC1(C)C=CC(O)C1 | 0 |
| CC(C)(C)/C=C\C=O | 9 |
| C=CC(C)(C)CC=O | 10 |
| CC1(C)C[C@H]2O[C@H]2C1 | 12 |
| CC1(C)CC1/C=C\O | 19 |

| isomer | energy |
|---|---|
| COC(=O)CC(=O)OC(=O)CCO | 0 |
| CO/C(O)=C/C(=O)OC(=O)CCO | 10 |
| COC(=O)CC(=O)O/C(O)=C/CO | 18 |

| isomer | energy |
|---|---|
| CCCC(=O)SC | 0 |
| CCOC(=S)CC | 11 |
| C=C(OCC)SC | 30 |

| isomer | energy |
|---|---|
| CS/C(N)=C(\C#N)C(C)C | 0 |
| C/N=C1\SC(=N)C1C(C)C | 8 |
| CN=C=C(C(N)=S)C(C)C | 14 |
| CN=C=C(C(=N)S)C(C)C | 25 |
| CC(C)/C(C1=NC1)=C(\N)S | 36 |

| isomer | energy |
|---|---|
| CC(C)C[SiH](F)Br | 0 |
| CC(Br)CC[SiH2]F | 36 |
| CC(C)C(Br)[SiH2]F | 37 |
| CC(CBr)C[SiH2]F | 38 |

| isomer | energy |
|---|---|
| CC/C=C/C(=O)OC(=O)CB(O)O | 0 |
| C/C=C/CC(=O)OC(=O)CB(O)O | 3 |
| C=CCCC(=O)OC(=O)CB(O)O | 5 |
| O=C(CB(O)O)OC(=O)CC1CC1 | 7 |

| isomer | energy |
|---|---|
| CN=C1CCCC1 | 0 |
| CNC1=CCCC1 | 2 |
| CN[C@]12CC[C@H]1C2 | 36 |
| CCCC#CNC | 37 |

| isomer | energy |
|---|---|
| CC(=O)CSC(=N)S | 0 |
| CC1CC(SS)=NO1 | 28 |
| CC1CSC(=S)NO1 | 29 |
| CC1CSC(S)=NO1 | 33 |
| C=CCS/C(S)=N\O | 48 |
| C=CCSC(S)N=O | 65 |